Computed barriers and reaction energies (electronic energies, gas phase; products apart; closed-shell steps only; ±2 kJ/mol)

COC(OC)[CH2:1][CH2:2][F:3]>>COC(OC)[CH:1]=[CH2:2].[FH:3]
broken C1–H4, C2–F3; formed F3–H4
activation energy 265 kJ/mol, reaction energy 57 kJ/mol

COC(C[CH2:2][F:3])O[CH3:1]>>COC1C[CH2:2][CH2:1]O1.[FH:3]
broken C1–H4, C2–F3; formed C1–C2, F3–H4
activation energy 367 kJ/mol, reaction energy -37 kJ/mol

CO[CH:1]([O:2]C)[CH2:3][CH2:4]F>>CO[CH:1]=[CH2:3].C[O:2][CH2:4]F
broken C1–O2, C3–C4; formed O2–C4
activation energy 471 kJ/mol, reaction energy 91 kJ/mol